Calculated relative energies of isomers, kcal/mol (electronic energies, gas phase; best shapes found; from a machine-learned potential)

O=C1NC=C=CCOC1=S < O=C1C(=S)OCC=C2NC12 < O=C=C1OCC(C2=CN2)S1 < [O-]C1=C2OC[C@@H](S2)C2=[NH+][C@@H]21 < O=CC1=[S+]C(C2=C[N-]2)CO1 < O=C=C([S-])OC/C=C1C=[NH+]/1
0.0, 19.9 ± 0.7, 63.3 ± 0.7, 67.0 ± 2.1, 69.5 ± 2.1, 79.7 ± 2.1

---

COP(=O)(CCl)OC < COCP(=O)(Cl)OC < COP(O)(=CCl)OC < COP1(Cl)(OC)CO1 < COP1(O)(CCl)CO1 < COP([O-])(=CCl)[OH+]C
0.0, 10.9 ± 0.6, 41.8 ± 0.6, 43.0 ± 0.6, 46.5 ± 0.6, 65.9 ± 0.6

---

COP(=O)(COC(C)=O)OC < C=C1OCP(O)(OC)(OC)O1 < COP(O)(=COC(C)=O)OC < COP1(O)(COC(C)=O)CO1
0.0, 29.8 ± 0.8, 41.5 ± 0.8, 46.6 ± 0.8

---

N=CC=C=CBr < N=CCC#CBr < C/N=C/C#CBr < BrC#CC1CN1 < Br/C=C1\C2CN12 < C=[NH+][CH-]C#CBr < BrC1=[C-]C2C[NH+]12
0.0, 7.0 ± 0.4, 12.8 ± 0.4, 23.9 ± 0.4, 28.7 ± 0.4, 36.5 ± 0.4, 80.5 ± 0.4

---

COP(C)(=O)OCC(=O)O < COP1(C)(O)OCC(=O)O1 < COP1(C)(O)OC=C(O)O1 < C=P(O)(OC)OCC(=O)O < COP1(C)(O)OC1C(=O)O < C=P1(OC)OCC(O)(O)O1 < CP1(O)(OCC(=O)O)CO1
0.0, 8.5 ± 0.7, 38.3 ± 0.7, 43.7 ± 0.7, 44.1 ± 0.7, 50.7 ± 0.7, 53.4 ± 0.7

---

C=C(C)CP(=O)(OC)OC < COP(=O)(CC1CC1)OC < C=CCCOP(OC)OC < COP(O)(=CC1CC1)OC < C=CCOP(=C)(OC)OC
0.0, 8.8 ± 0.7, 35.6 ± 0.7, 52.1 ± 0.7, 55.7 ± 0.7